Computed activation energies (gas phase, electronic energies; closed-shell steps only; machine-learned potential)

C[C@H]1C(=[C:1](C)C)[C@H:2]1[CH2:3][NH2:4] → CC1C([CH:1](C)C)=[CH:2]1.[CH2:3]=[NH:4] (fragmentation): broken C2–C3, N4–H5; formed C1–H5; Ea = 65.0 ± 0.6 kcal/mol

CC(C)=C1[C@H](C)[C@@H:1]1[CH2:2][NH2:3] → CC(C)=C1C(C)[C:1]1=[CH2:2].[NH3:3] (loss of ammonia): broken C1–H4, C2–N3; formed N3–H4; Ea = 69.3 ± 0.6 kcal/mol

CC(C)=[C:1]1[C@@H](CN)[C@H:2]1[CH3:3] → CC(C)=[CH:1]C(CN)[CH:2]=[CH2:3] (rearrangement): broken C1–C2, C3–H4; formed C1–H4; Ea = 74.2 ± 0.7 kcal/mol


CC(Cl)/C=[O+:1]\[CH2:2][O:3][CH3:4] → CC(Cl)/C=[O+:1]\[CH3:4].[CH2:2]=[O:3] (loss of formaldehyde): broken O1–C2, O3–C4; formed O1–C4; Ea = 55.6 ± 0.6 kcal/mol


CC/[CH:4]=C(\C)[CH2:3][O:2]C#[CH:1] → CC[CH:4](C(C)=[CH2:3])[CH:1]=C=[O:2] ([3,3] sigmatropic shift): broken O2–C3; formed C1–C4; Ea = 17.5 ± 0.4 kcal/mol

CC/C=C(\C)[CH2:3][O:2]C#[CH:1] → CC/C=C(\C)[CH2:3][CH:1]=C=[O:2] ([1,3] shift of a group): broken O2–C3; formed C1–C3; Ea = 44.2 ± 2.0 kcal/mol

CC/[CH:4]=C(\C)[CH2:3]O[C:2]#[CH:1] → CC[CH:4]1C(C)=[CH:3]O[C:2]1=[CH2:1] (rearrangement): broken C3–H5; formed C1–H5, C2–C4; Ea = 67.4 ± 0.4 kcal/mol


CO/C(F)=[C:1](/[NH2:2])[Br:3] → COC(F)=[C:1]=[NH:2].[BrH:3] (loss of hydrogen bromide): broken C1–Br3, N2–H4; formed Br3–H4; Ea = 45.2 ± 0.6 kcal/mol

CO/[C:1](=C(\Br)[NH2:3])[F:2] → CO[C:1]C(Br)=[NH:3].[FH:2] (loss of hydrogen fluoride): broken C1–F2, N3–H4; formed F2–H4; Ea = 51.3 ± 0.5 kcal/mol